Easiest reactions found, calculated (gas phase, no zero-point energy; products in contact; closed-shell steps only; machine-learned potential)

{
 "reactant": "C#CC#CNC(C)C(=O)NBr",
 "reactions_kcal_mol": [
  {
   "product": "C#C/C=C1\\NC(C)C(=O)N1Br",
   "reaction_energy": -38,
   "barrier": 40,
   "error": 1
  },
  {
   "product": "C=C=C=C=NC(C)C(=O)NBr",
   "reaction_energy": -7,
   "barrier": 73,
   "error": 1,
   "type": "[1,5] hydrogen shift"
  },
  {
   "product": "C=C=C=C1NC1(C)C(=O)NBr",
   "reaction_energy": 7,
   "barrier": 82,
   "error": 1
  }
 ]
}
{
 "reactant": "C=CN1CN(C)C/C1=C/O",
 "reactions_kcal_mol": [
  {
   "product": "C/C=[N+]1/CN(C)C/C1=C/[O-]",
   "reaction_energy": 6,
   "barrier": 17,
   "error": 1,
   "type": "[1,6] hydrogen shift"
  },
  {
   "product": "C[C@H]1N2CN(C)C[C@]12C=O",
   "reaction_energy": -4,
   "barrier": 39,
   "error": 1
  }
 ]
}
{
 "reactant": "[NH2+]=CBr",
 "reactions_kcal_mol": [
  {
   "product": "Br.C#[NH+]",
   "reaction_energy": 30,
   "barrier": 62,
   "error": 1,
   "type": "loss of hydrogen bromide"
  },
  {
   "product": "[H][H].[NH+]#CBr",
   "reaction_energy": 53,
   "barrier": 98,
   "error": 1,
   "type": "loss of hydrogen"
  }
 ]
}
{
 "reactant": "[NH2+]=Cc1ccncc1",
 "reactions_kcal_mol": [
  {
   "product": "N=CC1=CC=[N+]=CC1",
   "reaction_energy": 43,
   "barrier": 53,
   "error": 1,
   "type": "[1,4] hydrogen shift"
  },
  {
   "product": "N=Cc1cc[nH+]cc1",
   "reaction_energy": -9,
   "barrier": 96,
   "error": 1,
   "type": "hydrogen shift"
  }
 ]
}
{
 "reactant": "CC(=O)C=[NH2+]",
 "reactions_kcal_mol": [
  {
   "product": "CC(=[OH+])C=N",
   "reaction_energy": 13,
   "barrier": 15,
   "error": 1,
   "type": "[1,4] hydrogen shift"
  },
  {
   "product": "CC(O)=C=[NH2+]",
   "reaction_energy": 24,
   "barrier": 59,
   "error": 1,
   "type": "[1,3] hydrogen shift"
  },
  {
   "product": "C=C(O)C=[NH2+]",
   "reaction_energy": -6,
   "barrier": 71,
   "error": 1,
   "type": "[1,3] hydrogen shift"
  },
  {
   "product": "[NH3+]C1CC1=O",
   "reaction_energy": 34,
   "barrier": 89,
   "error": 2
  }
 ]
}
{
 "reactant": "[NH2+]=CC(F)(F)F",
 "reactions_kcal_mol": [
  {
   "product": "FC1[NH2+]C1(F)F",
   "reaction_energy": 34,
   "barrier": 48,
   "error": 1
  },
  {
   "product": "F.N=C[C+](F)F",
   "reaction_energy": 47,
   "barrier": 53,
   "error": 1,
   "type": "loss of hydrogen fluoride"
  },
  {
   "product": "F.[NH2+]=C=C(F)F",
   "reaction_energy": 43,
   "barrier": 80,
   "error": 1,
   "type": "loss of hydrogen fluoride"
  },
  {
   "product": "[H][H].[NH+]#CC(F)(F)F",
   "reaction_energy": 60,
   "barrier": 98,
   "error": 1,
   "type": "loss of hydrogen"
  }
 ]
}